Computed reactions, easiest found (electronic energies, gas phase; reactants and products apart; machine-learned potential)

From O=C(Cl)/N=C(\CO)CS
- Cl.O=C1N=C(CS)CO1: activation energy 24 ± 1 kcal/mol, ΔE -7 ± 1 kcal/mol
- OC1(Cl)N=C(CS)CO1: activation energy 43 ± 1 kcal/mol, ΔE -2 ± 1 kcal/mol
From CCC1=NC2(CO1)NS2
- CCC1=N/C(=[NH+]\[S-])CO1: activation energy 24 ± 1 kcal/mol, ΔE 0 ± 1 kcal/mol
- CCC1=NC(=N)SCO1: activation energy 59 ± 2 kcal/mol, ΔE -17 ± 1 kcal/mol
- C/C=C1/N=C(NS)CO1: activation energy 62 ± 1 kcal/mol, ΔE -2 ± 1 kcal/mol
From O=C(F)N=S
- O=C=NSF: activation energy 43 ± 2 kcal/mol, ΔE -11 ± 2 kcal/mol
- O=C1SN1F: activation energy 63 ± 2 kcal/mol, ΔE 45 ± 2 kcal/mol
From CN1CC1P
- CNCC=P: activation energy 41 ± 1 kcal/mol, ΔE -10 ± 1 kcal/mol
- C/N=C/CP: activation energy 57 ± 2 kcal/mol, ΔE -20 ± 1 kcal/mol
- C=NCCP: activation energy 63 ± 2 kcal/mol, ΔE -15 ± 1 kcal/mol
From C/N=C(/S)C(C)(C)O
- CNC(=S)C(C)(C)O: activation energy 24 ± 1 kcal/mol, ΔE -21 ± 1 kcal/mol
From C/C=C(/F)C=O.CNC#CNN
- C/C=C(/F)C(O)C(=C=NN)NC: activation energy 7 ± 1 kcal/mol, ΔE -32 ± 1 kcal/mol